Computed reactions and their energies (gas phase, electronic energies; products apart; ±2 kJ/mol)

{
 "reactant": "C=C1CCCNC1(C)Cl",
 "reactions_kj_mol": [
  {
   "product": "C=C1CCCNC1=C.Cl",
   "reaction_energy": 90,
   "type": "loss of hydrogen chloride"
  }
 ]
}

{
 "reactant": "C=C=C(C)/C(N)=C\\C",
 "reactions_kj_mol": [
  {
   "product": "C=C/C(C)=C(/N)C=C",
   "reaction_energy": -64,
   "type": "[1,5] hydrogen shift"
  },
  {
   "product": "C=C1C(C)=C(N)C1C",
   "reaction_energy": -51,
   "type": "ring closure (ring of 4)"
  },
  {
   "product": "C=CC(=C)C(=N)CC",
   "reaction_energy": -63
  },
  {
   "product": "C#C/C(C)=C(\\N)CC",
   "reaction_energy": -18,
   "type": "[1,5] hydrogen shift"
  },
  {
   "product": "C=C=C(C)/C([NH3+])=[C-]\\C",
   "reaction_energy": 271,
   "type": "[1,3] hydrogen shift"
  }
 ]
}